Partners for CC(=O)NCC#N: lowest computed barriers found (gas phase, electronic energies; reactants and products apart; closed-shell steps only; ±0.6 kcal/mol)

| partner | products | barrier (kcal/mol) | reaction energy (kcal/mol) |
|---|---|---|---|
| vinyl alcohol | CC(=O)NCC(=N)CC=O | 20.5 | -19.0 |
| hydrazine | CC(=O)NN.N#CCN | 40.0 | -4.3 |
| formic acid | CC(O)(NCC#N)OC=O | 11.0 | 4.5 |
| water | CC(O)(O)NCC#N | 39.8 | 3.6 |
| phosphaethene | CPN=C=CNC(C)=O | 25.5 | -7.7 |